Isomers, calculated energies in kJ/mol (gas phase, electronic energies; best shapes found; ±3 kJ/mol)

C=C(CC)C(=O)C(N)=O  0
C=C(CC)C(=O)C(=N)O  59
C/C=C1/COC(N)C1=O  84
CCC1=C([O-])C(=O)[NH2+]C1  162

---

CC1C=C(CF)BCC1  0
CC1CCB/C1=C/CF  31
CBCC(C)C#CCF  151
BCCC(C)C#CCF  183
BCCC1C/C1=C/CF  211